Computed reactions and their energies (electronic energies, gas phase; reactants and products apart; closed-shell steps only; from a machine-learned potential)

From C=CCOC1CCC1

| product | reaction energy (kJ/mol) | kind |
|---|---|---|
| C=CC.O=C1CCC1 | -8 ± 1 | loss of propene |
| C=CCO/C=C/CC | -22 ± 1 |  |
| C[C@@H]1CO[C@H]2CC[C@@H]12 | -88 ± 1 |  |
| C1CO[C@@H]2CC[C@@H]2C1 | -88 ± 1 |  |


From C/N=C(/O)C#COC

| product | reaction energy (kJ/mol) | kind |
|---|---|---|
| CNC(=O)C#COC | -51 ± 2 | [1,3] hydrogen shift |


From N=COC=O.NPC#CCO

| product | reaction energy (kJ/mol) | kind |
|---|---|---|
| NP/C(C=O)=C(\CO)NC=O | -184 ± 3 |  |


From CO[C@@](Br)(SC)[C@@H](C)O

| product | reaction energy (kJ/mol) | kind |
|---|---|---|
| CBr.CSC(=O)C(C)O | -33 ± 3 | loss of bromomethane |
| CC(O)C(=O)Br.CSC | -13 ± 3 |  |
| CO/C(Br)=C(\C)O.CS | 87 ± 3 | loss of methanethiol |
| C=CC(Br)(OC)SC.O | 60 ± 3 | loss of water |


From NC(O)/C(=C/O)CO

| product | reaction energy (kJ/mol) | kind |
|---|---|---|
| C=C(C=O)C(N)O.O | 4 ± 2 | loss of water |
| N.O=C/C(=C/O)CO | 7 ± 2 | loss of ammonia |
| N=C/C(=C/O)CO.O | 34 ± 2 | loss of water |
| N[C@@H](O)[C@@H](C=O)CO | -30 ± 2 | [1,3] hydrogen shift |
| N.O=C/C(=C\O)CO | 3 ± 2 | loss of ammonia |


From C=C(C)C(CSC)NC

| product | reaction energy (kJ/mol) | kind |
|---|---|---|
| C=N.CSCC=C(C)C | 65 ± 3 |  |
| C=C(C)/C=C/SC.CN | 59 ± 3 | loss of methylamine |
| CNC1CSCC1(C)C | -83 ± 3 |  |


From CC1=C=C(Br)C(Br)=NO1

| product | reaction energy (kJ/mol) | kind |
|---|---|---|
| CC#C/C(Br)=C(/Br)N=O | 10 ± 3 | ring opening |


From [SiH3]NC1CC(S)=C1Cl

| product | reaction energy (kJ/mol) | kind |
|---|---|---|
| C=C(S)/C(Cl)=C/N[SiH3] | -44 ± 2 | ring opening |
| [SiH3]N[C@@H]1C[C@]1(Cl)C=S | 10 ± 2 |  |
| [SiH3][NH2+]C1CC([S-])=C1Cl | 142 ± 2 | [1,5] hydrogen shift |
| [SiH3]/N=C/C/C(S)=C/Cl | -20 ± 2 |  |
| CC(N[SiH3])C(Cl)=C=S | 6 ± 2 |  |
| C/C(S)=C(Cl)\C=N/[SiH3] | -22 ± 2 |  |


From COC1=COCC1C

| product | reaction energy (kJ/mol) | kind |
|---|---|---|
| CO[C@@H]1[C]OC[C@@H]1C | 170 ± 1 | [1,2] hydrogen shift |
| COC(C=O)=C(C)C | -18 ± 1 |  |
| COC1=C[OH+]C[C-]1C | 306 ± 2 | hydrogen shift |


From CC(=C=O)C/C=C\O

| product | reaction energy (kJ/mol) | kind |
|---|---|---|
| C[C@@H]1C[C@@H](C=O)C1=O | -47 ± 1 |  |
| C=CC=O.CC=C=O | 63 ± 1 |  |
| CC1CC=CO1.[C-]#[O+] | -43 ± 1 | loss of carbon monoxide |
| C=C1CC(CO)C1=O | 9 ± 1 |  |


From CC(F)C(F)=S.CC1OC12C=C2

| product | reaction energy (kJ/mol) | kind |
|---|---|---|
| C/C(F)=C(\F)S[C@@H]1C[C@@]12O[C@@H]2C | -151 ± 4 | addition |
| C[C@@H](F)[C@]1(F)S[C@@H]2C=C2O[C@@H]1C | -155 ± 4 |  |


From CC[C@@H](C)O[C@H](N)CC

| product | reaction energy (kJ/mol) | kind |
|---|---|---|
| CCC(C)O.CCC=N | 67 ± 3 |  |
| CC.CCC(C)OC=N | 43 ± 3 | loss of ethane |